Loss of ethylene: 10 computed examples (gas phase, electronic energies; products apart; closed-shell steps only; ±0.6 kcal/mol)

barrier, reaction energy in kcal/mol
CCN=C=C(CCF)C(C)N>>C=C.C[C@H](N)[C@H](C#N)CCF  38.8  -4.5
CCN1C(Cl)=C(Cl)C1C>>C=C.C[C@H]1N=C(Cl)[C@H]1Cl  50.9  14.3
CCNC=C=C(C)C>>C=C.CC(C)=CC=N  53.6  3.3
C=C(Br)N(CC)CC>>C=C.CC/N=C(\C)Br  56.3  16.7
CCN1OCN(C)C(=O)C1=O>>C=C.CN1CON=C(O)C1=O  57.2  29.2
CC#CC([SiH3])CC>>C=C.CC=C=C[SiH3]  58.4  25.4
CCC1CSC(C)=C1C>>C=C.CC1=CCSC1C  63.1  28.8
C=C/C(CC)=C(\F)Br>>C=C.CC=C=C(F)Br  74.0  45.5
CCNC=C=C(C)C>>C=C.CC(C)=C=CN  75.1  21.7
CCN(CO)[SiH2]C>>C=C.C[SiH2]NCO  77.1  19.8